Lowest calculated barriers found (gas phase, electronic energies; reactants and products apart; closed-shell steps only)

# CC12CN=C(OC1)SN2

| product | barrier (kcal/mol) | reaction energy (kcal/mol) |
|---|---|---|
| CC1(N[S-])CN=C=[O+]C1 | 28 ± 2 | 10 ± 2 |
| C=NC(=O)SNC(=C)C | 39 ± 1 | -39 ± 1 |
| CC1(CO)CN=[C-][S+]=N1 | 49 ± 2 | 3 ± 1 |
| CC1(N)C=NC(=S)OC1 | 68 ± 1 | -48 ± 1 |

# C=C/C(C)=N/CC(N)(O)O

| product | barrier (kcal/mol) | reaction energy (kcal/mol) |
|---|---|---|
| C=C/C(C)=N/CC(=O)O.N | 36 ± 1 | 2 ± 1 |
| C=C/C(C)=N/CC(N)=O.O | 44 ± 1 | -4 ± 1 |
| C/C=C(C)\N=C\C(N)(O)O | 72 ± 1 | 1 ± 1 |
| CC1C/C1=N\CC(N)(O)O | 78 ± 2 | 21 ± 1 |

# CCCB(C)N.NC(N)NC=S

| product | barrier (kcal/mol) | reaction energy (kcal/mol) |
|---|---|---|
| CCCB(C)NC(S)NC(N)N | 43 ± 1 | 5 ± 1 |
| CCCB(N)[NH+](C(N)N)C(C)[S-] | 48 ± 1 | 2 ± 1 |
| CB(N)N(C=S)C(N)N.CCC | 50 ± 1 | -18 ± 1 |

# CC/C=C1\C[C@H]1[C@H](C)O

| product | barrier (kcal/mol) | reaction energy (kcal/mol) |
|---|---|---|
| C/C=C\C(C)=C/C(C)O | 62 ± 2 | -16 ± 1 |
| C=CC1C/C1=C\CC.O | 71 ± 1 | 14 ± 1 |
| CCC[C@]12C[C@H]1[C@H](C)O2 | 72 ± 1 | 1 ± 1 |
| CC=O.CCC=C1CC1 | 85 ± 1 | 15 ± 1 |
| C.CC/C=C1\CC1C=O | 88 ± 1 | 9 ± 1 |

# C/C(=N/P)N(N)CS

| product | barrier (kcal/mol) | reaction energy (kcal/mol) |
|---|---|---|
| C/C(=N/P)[NH+](N)C[S-] | 39 ± 1 | 27 ± 1 |
| C/C(N=[PH2]N)=N\CS | 57 ± 2 | -32 ± 1 |
| C/C(N=P)=N\CS.N | 57 ± 2 | -3 ± 1 |

# C/C(Cl)=C/C(N)=N\CBr

| product | barrier (kcal/mol) | reaction energy (kcal/mol) |
|---|---|---|
| C=N/C(N)=C\C(C)(Cl)Br | 29 ± 1 | 14 ± 1 |
| C/C(Cl)=C/C(=N)NCBr | 42 ± 1 | 0 ± 1 |
| CC(Cl)/C=C(N)\N=C/Br | 50 ± 1 | 6 ± 1 |
| CC1(Cl)C=C(N)N1CBr | 59 ± 1 | 18 ± 1 |
| C=C=C/C(N)=N\CBr.Cl | 69 ± 1 | 34 ± 1 |
| C=C(Cl)/C=C(\N)NCBr | 90 ± 1 | 5 ± 1 |

# C=C(O)C(C)(CC)N=C=O

| product | barrier (kcal/mol) | reaction energy (kcal/mol) |
|---|---|---|
| CC/C(C)=C(/O)COC#N | 46 ± 1 | 28 ± 1 |
| C=C(O)/C(C)=C/C.N#CO | 48 ± 1 | 39 ± 1 |
| CCC1(O)CC(=O)N=C1C | 52 ± 1 | -9 ± 1 |
| C=C(O)C(=C)CC.N#CO | 55 ± 1 | 41 ± 1 |
| C=C1OC(=O)NC1(C)CC | 59 ± 1 | -16 ± 1 |
| CCC1(C)NC(=O)CC1=O | 63 ± 1 | -24 ± 1 |
| C=C=O.CC/C(C)=N/C=O | 80 ± 2 | 29 ± 1 |
| C=C=O.CCC(C)N=C=O | 99 ± 1 | 16 ± 1 |

# CCC1=C2[C@H](CN(C)[C@@H]2S)S1

| product | barrier (kcal/mol) | reaction energy (kcal/mol) |
|---|---|---|
| CCC(=S)C1=CCN(C)C1S | 21 ± 1 | -12 ± 1 |
| CCC1=CC(CN(C)C=S)S1 | 43 ± 2 | -12 ± 1 |